Isomers by computed energy, kcal/mol (gas phase, no zero-point energy; best shapes found; from a machine-learned potential, ±0.7 kcal/mol)

CC[C@@H]1OC(Br)=C[C@@H]1C  0.0
CC/C=C(/Br)C(C)C=O  1.6
C/C=C/O/C(Br)=C\CC  18.3

C=C1CCB(C(=C)O)ON1  0.0
C=C1[NH2+]O[B-]2(C(=C)O)CC12  49.5
[CH-]=C1CCB(C(=C)O)O[NH2+]1  74.4

C=C1C[C@@H]2CC[C@H]1S[C@H]2C#N  0.0
C[C@@]12C=CC[C@@H](C1)C(=S)C2=N  5.5
CC1=CCCC(C(=S)C#N)C1  9.9
C[C@@]12C=CC[C@@H](C1)[C@@]2(S)C#N  16.4

C[C@@H]1[C@H](C(=N)N)N1C  0.0
C=CN(C)C=C(N)N  3.8
C=CN(C)/C=C(/[NH-])[NH3+]  43.5
C=CN(C)/C=C(\[NH-])[NH3+]  48.1
[CH-]=C[NH+](C)C=C(N)N  64.2

C[C@@]12CC[C@@H](C[C@@]1(C)Br)O2  0.0
C[C@@]1(Br)C=CCC[C@@]1(C)O  3.5
C[C@@]12CCC[C@@H](Br)[C@]1(C)O2  11.9
CC(=O)CC/C=C\C(C)Br  12.7
CC/C=C\C(C)(Br)C(C)=O  15.5

CC[PH]1(CO)OC(OC)=NS1  0.0
CCPCSN(O)C(=O)OC  37.6
CCP1CSN(O)C(OC)O1  38.0
CCPC/[S+]=N\C([O-])(O)OC  61.8